Easiest reactions found, calculated (gas phase, electronic energies; products apart; machine-learned potential)

CN(O)SCO
* C=O.CN=S.O, barrier 31.3 ± 0.4 kcal/mol   energy change +11.7 ± 2.0 kcal/mol
* C=NSCO.O, barrier 47.6 ± 0.4 kcal/mol   energy change -24.1 ± 0.4 kcal/mol  (loss of water)
* C/N=[S+]/[CH-]O.O, barrier 48.0 ± 2.0 kcal/mol   energy change -5.5 ± 0.4 kcal/mol  (loss of water)
* CN=O.OCS, barrier 50.0 ± 0.4 kcal/mol   energy change +16.7 ± 0.4 kcal/mol
* CNO.OC=S, barrier 56.3 ± 0.4 kcal/mol   energy change +1.0 ± 0.4 kcal/mol


O=C1CNCSC1
* C=NCC(=O)CS, barrier 48.4 ± 0.5 kcal/mol   energy change +14.7 ± 0.5 kcal/mol
* C=C(O)CNC=S, barrier 55.0 ± 0.5 kcal/mol   energy change +4.9 ± 0.5 kcal/mol
* OC12CSCN1C2, barrier 65.4 ± 0.5 kcal/mol   energy change +22.2 ± 0.5 kcal/mol
* C1NC[C@H]2O[C@H]2S1, barrier 70.2 ± 0.5 kcal/mol   energy change +22.5 ± 0.5 kcal/mol
* OC12[CH-][S+]1CNC2, barrier 70.4 ± 0.5 kcal/mol   energy change +54.5 ± 0.5 kcal/mol
* C=NCSCC=O, barrier 89.2 ± 2.1 kcal/mol   energy change +21.3 ± 0.5 kcal/mol